Addition: 25 computed examples (electronic energies, gas phase; relative to separate molecules; closed-shell steps only; ±0.8 kcal/mol)

(barrier; kcal/mol)
C/C(F)=C\S.CC(C)=NC=S | C/C(F)=C\SC(C)(C)/N=C\S | 9.0
C#C[C@H]1O[C@@H]1C.CO[Si]1(O)CC1 | C=C(O[Si]1(OC)CC1)[C@H]1O[C@@H]1C | 52.5
CC(=O)N=[N+]=[N-].N | C/C(O)=N/[N+](=[N-])N | 43.0
N#CC#CNS.SCC1=NC1 | N#CC(=C=NS)C1(CS)CN1 | 15.3
C=C(C)CC(=O)N=[N+]=[N-].N | C=C(C)CC(N)(O)N=[N+]=[N-] | 39.5
C=P(C)(C)C.CC(=O)N=[N+]=[N-] | C/C([O-])=N/[N+](=[N-])C[P+](C)(C)C | 13.5
CC(=S)C(N)=S.O=CSC1=NC1 | C/C(SC(=O)SC1=NC1)=C(/N)S | 48.2
Cc1cc(Cl)sn1.NC(=O)CS | CC1=NS[C@H](Cl)[C@H]1OC(=N)CS | 56.6
CCC(=O)N=[N+]=[N-].CP(C)C | CC/C([O-])=N/[N+](=N)CP(C)C | 62.2
CS.N#CCC(=O)N=[N+]=[N-] | CSC(O)(CC#N)N=[N+]=[N-] | 36.8
BC1CC1(C)C.SC1C=CCC1 | CC1(C)C[C@H]1B[C@H]1CC[C@H](S)C1 | -0.2
C=CN(C)C.[N-]=[N+]=NC(=O)CF | C[N+](C)=CC/N=N/N=C(\[O-])CF | 39.7
N#CCC(=O)N=[N+]=[N-].S | N#CCC(O)(S)N=[N+]=[N-] | 39.6
[N-]=[N+]=NC(=O)CC(F)F.c1cc[nH]c1 | [N-]=[N+]=NC(O)(CC(F)F)n1cccc1 | 52.3
N#CC([SiH3])Br.OC1CC(=S)N1 | O[C@H]1C[C@](S)(N=C=C([SiH3])Br)N1 | 37.7
N#CC([SiH3])Br.OC1CC(=S)N1 | N=C(SC1=C[C@H](O)N1)[C@@H]([SiH3])Br | 38.7
C=[O+][O-].[N-]=[N+]=NC(=O)CC1CO1 | [N-]=[N+]=N/C(=C\C1CO1)OCOO | 10.9
ClC=C(Cl)Cl.OC(O)=CF | O=C(O)[C@H](F)[C@@H](Cl)C(Cl)Cl | 24.7
FC1C=CS1.P/C=C\CSCl | FC1=C[C@H]([C@@H](P)CCSCl)S1 | 38.0
C#CC(=S)C=S.CN(C)/N=C/N | C=C=C(C=S)SN(C=N)N(C)C | 31.1
FC1C=CS1.P/C=C\CSCl | F[C@H]1C[C@@H]([C@H](C=P)CSCl)S1 | 19.3
C#CCC(=O)N=[N+]=[N-].CP(C)C | C#CCC(=O)/N=N/N=P(C)(C)C | 10.6
B/C=C(\C)F.CN(S)C(=O)Br | C/C(F)=C\BOC(Br)N(C)S | 8.5
C=CC1C=C1.N[C@H]1[C@@H]2C=N[C@H]12 | C[C@H](N[C@H]1[C@@H]2C=N[C@@H]21)C1C=C1 | 55.0
CC(C#N)C#N.CC(O)(F)S | C[C@H](C#N)C(=N)C[C@@](O)(F)S | 90.9